Loss of water, calculated (gas phase, no zero-point energy; products apart; closed-shell steps only)

barrier, reaction energy in kJ/mol
O=C(O)C(Cl)NO → N=C(Cl)C(=O)O.O: 241 ± 2, -104 ± 2
CC(O)(CO)C1CC1 → CC(CO)=C1CC1.O: 314 ± 1, +107 ± 1
O=CNC(B(O)O)C(=O)O → O.O=C=C(NC=O)B(O)O: 322 ± 3, +146 ± 3
NC(CCl)C(=O)O → NC(=C=O)CCl.O: 332 ± 2, +178 ± 2
NCNC(C(=O)O)C(=O)O → NCN1C(=O)C1C(=O)O.O: 336 ± 3, +175 ± 3
CN[C@H](C(=O)O)[C@H]1CO1 → CNC(=C=O)C1CO1.O: 362 ± 3, +171 ± 3